Easiest computed reactions found for FC(F)c1ccc[nH]1, by partner (gas phase, electronic energies; relative to separate molecules; ±0.8 kcal/mol)

ozone: FC(F)[C@]12NC=C[C@H]1OOO2, barrier 4.1 kcal/mol, ΔE -37.7 kcal/mol
borane: BC1C=C(C(F)F)NC1, barrier 4.7 kcal/mol, ΔE -9.2 kcal/mol
formonitrile oxide: FC(F)C1=C[C@H]2C=NO[C@H]2N1, barrier 18.4 kcal/mol, ΔE -24.6 kcal/mol
cyclopentadiene: FC(F)[C@]12NC=C[C@H]1[C@@H]1C=C[C@H]2C1, barrier 27.0 kcal/mol, ΔE -8.4 kcal/mol
1,3-butadiene: C=C[C@H]1C[C@@H]2C=C[C@@]1(C(F)F)N2, barrier 28.4 kcal/mol, ΔE -1.7 kcal/mol
acetic acid: CC(=O)OC1(C(F)F)CC=CN1, barrier 34.1 kcal/mol, ΔE 7.0 kcal/mol
formic acid: O=COC1CC=C(C(F)F)N1, barrier 34.2 kcal/mol, ΔE 5.9 kcal/mol
furan: FC(F)C1=C[C@H]2[C@@H](N1)[C@@H]1C=C[C@H]2O1, barrier 37.0 kcal/mol, ΔE 9.7 kcal/mol
pyrrole: FC(F)[C@]12NC=C[C@H]1[C@@H]1C=C[C@H]2N1, barrier 37.7 kcal/mol, ΔE 15.6 kcal/mol
hydrogen sulfide: FC(F)C1(S)C=CCN1, barrier 39.4 kcal/mol, ΔE 7.6 kcal/mol
methanethiol: CSC1(C(F)F)C=CCN1, barrier 39.7 kcal/mol, ΔE 4.7 kcal/mol
pyridine: FC(F)C1=C[C@H]2[C@H]3C=C[C@H](N=C3)[C@H]2N1, barrier 41.2 kcal/mol, ΔE 17.7 kcal/mol
silane: FC(F)C1([SiH3])C=CCN1, barrier 41.9 kcal/mol, ΔE -0.3 kcal/mol
phenol: O=C1C=CC=C[C@H]1[C@H]1C=C(C(F)F)NC1, barrier 42.0 kcal/mol, ΔE 20.1 kcal/mol